Computed barriers for different R in [R]CC(=O)OC with water (gas phase, no zero-point energy; reactants and products apart; lowest routes found; from a machine-learned potential)

R = methoxymethyl: COCCC(=O)OC.O → CO.COCCC(=O)O

| R | barrier (kJ/mol) | reaction energy (kJ/mol) |
|---|---|---|
| methyl | 187 ± 1 | 17 ± 1 |
| fluoro | 188 ± 2 | 19 ± 2 |
| chloromethyl | 194 ± 2 | 19 ± 2 |
| methylsulfinyl | 200 ± 3 | 10 ± 3 |
| 2-thienyl | 201 ± 3 | 20 ± 3 |
| methoxymethyl | 203 ± 2 | 18 ± 2 |